Easiest reactions found, calculated (electronic energies, gas phase; reactants and products apart; closed-shell steps only)

# C=CC(F)SC.OC(F)(F)S
→ CS[C@H](F)[C@@H](C)SC(O)(F)F: barrier 45.5 ± 0.8 kcal/mol; ΔE = -24.7 ± 0.8 kcal/mol
→ CS[C@H](F)[C@@H](C)OC(F)(F)S: barrier 45.7 ± 0.8 kcal/mol; ΔE = -17.3 ± 0.8 kcal/mol
→ CSC(F)CCOC(F)(F)S: barrier 51.0 ± 0.8 kcal/mol; ΔE = -15.5 ± 0.8 kcal/mol
# CC(N=N)C(=O)OC(=S)Cl
→ C/C=C(/O)OC(=S)Cl.N#N: barrier 14.0 ± 0.7 kcal/mol; ΔE = -37.5 ± 0.7 kcal/mol
→ C/C=C(\O)OC(=S)Cl.N#N: barrier 15.0 ± 0.7 kcal/mol; ΔE = -37.5 ± 0.7 kcal/mol
→ CC(N=N)C(=O)Cl.O=C=S: barrier 24.0 ± 0.7 kcal/mol; ΔE = -18.2 ± 0.7 kcal/mol
→ CC(=C=O)N=N.O=C(S)Cl: barrier 28.7 ± 0.7 kcal/mol; ΔE = 11.7 ± 0.7 kcal/mol
→ C/C(=N/N)C(=O)OC(=S)Cl: barrier 56.7 ± 0.7 kcal/mol; ΔE = -10.8 ± 0.7 kcal/mol
# O=C1C=C(S)C(=O)N1
→ O=C1C=C([S-])C(O)=[NH+]1: barrier 18.0 ± 0.6 kcal/mol; ΔE = 16.8 ± 0.6 kcal/mol
→ O=C1N=C(O)C=C1S: barrier 55.8 ± 0.6 kcal/mol; ΔE = 18.7 ± 0.6 kcal/mol
→ O=C1C=C(S)C(O)=N1: barrier 61.0 ± 0.6 kcal/mol; ΔE = 22.0 ± 0.6 kcal/mol
→ N=C1OC1(S)C=C=O: barrier 72.6 ± 0.6 kcal/mol; ΔE = 72.1 ± 0.6 kcal/mol
→ O=C1NC(O)=C=C1S: barrier 79.3 ± 0.6 kcal/mol; ΔE = 62.5 ± 0.6 kcal/mol
# CC#CC#C/C=C(\C)Br
→ CC#CC#C[C@H]1C[C@H]1Br: barrier 74.1 ± 2.1 kcal/mol; ΔE = 14.2 ± 0.6 kcal/mol
→ CC1=C=C=C=CC1(C)Br: barrier 81.2 ± 0.6 kcal/mol; ΔE = 72.4 ± 0.8 kcal/mol
# CC1=C(OC(N)S)C1
→ CC1CC1=O.NC=S: barrier 25.3 ± 0.6 kcal/mol; ΔE = -17.1 ± 0.6 kcal/mol
→ CC1CC1=O.N=CS: barrier 32.2 ± 0.6 kcal/mol; ΔE = -6.0 ± 0.6 kcal/mol
→ CC1=C(O)C1.NC=S: barrier 35.4 ± 0.6 kcal/mol; ΔE = 2.7 ± 0.6 kcal/mol
→ CC1=C(O)C1.N=CS: barrier 39.7 ± 0.6 kcal/mol; ΔE = 13.8 ± 0.6 kcal/mol
→ CC1=C(OC=N)C1.S: barrier 40.8 ± 0.6 kcal/mol; ΔE = 14.4 ± 0.6 kcal/mol
# C[C@]1(Cl)C[C@H]1/N=C(/Cl)Br
→ C/C(=C/N=C(/Cl)Br)CCl: barrier 48.6 ± 2.2 kcal/mol; ΔE = -12.0 ± 0.6 kcal/mol
→ C=C(Cl)C/C=N/C(Cl)Br: barrier 55.8 ± 0.6 kcal/mol; ΔE = -3.8 ± 0.6 kcal/mol
→ C[C@]1(Cl)CC=N[C@]1(Cl)Br: barrier 56.4 ± 2.1 kcal/mol; ΔE = -22.1 ± 0.6 kcal/mol
→ C[C@@]1(Cl)C=N[C@@](Cl)(Br)C1: barrier 57.4 ± 2.1 kcal/mol; ΔE = -24.5 ± 0.6 kcal/mol
→ C=C1CC1/N=C(/Cl)Br.Cl: barrier 71.9 ± 0.6 kcal/mol; ΔE = 29.2 ± 0.6 kcal/mol
# CCC=C=NC(C)(S)NC
→ CCCC#N.CNC(C)=S: barrier 17.3 ± 0.7 kcal/mol; ΔE = -28.2 ± 0.7 kcal/mol
# CC(N)C#CC(=O)F
→ CC1[C-]=C(C(=O)F)[NH2+]1: barrier 55.8 ± 0.6 kcal/mol; ΔE = 47.3 ± 0.6 kcal/mol
→ CC1NC1=C=C(O)F: barrier 65.4 ± 0.6 kcal/mol; ΔE = 41.4 ± 0.6 kcal/mol
→ CC(N)C1=C(F)C1=O: barrier 65.6 ± 0.6 kcal/mol; ΔE = 25.3 ± 0.6 kcal/mol
→ CC(N)=C=C=C(O)F: barrier 66.2 ± 0.6 kcal/mol; ΔE = 25.3 ± 0.6 kcal/mol
→ CC(N)=C=C=C=O.F: barrier 69.3 ± 0.6 kcal/mol; ΔE = 30.0 ± 0.6 kcal/mol
→ C=CC#CC(=O)F.N: barrier 72.8 ± 0.6 kcal/mol; ΔE = 14.8 ± 0.6 kcal/mol
→ NC1CC1=C=C(O)F: barrier 81.3 ± 0.6 kcal/mol; ΔE = 42.2 ± 0.6 kcal/mol
→ CC1N/C1=C/C(=O)F: barrier 86.6 ± 0.6 kcal/mol; ΔE = -2.6 ± 0.6 kcal/mol
→ [NH2+]=CCC=C=C([O-])F: barrier 86.7 ± 0.6 kcal/mol; ΔE = 36.1 ± 0.6 kcal/mol
→ N=CC/C=C/C(=O)F: barrier 86.7 ± 0.6 kcal/mol; ΔE = -20.9 ± 0.6 kcal/mol
# C=CC(O)/C(O)=C\C
→ C=C[C@@]1(O)[C@@H](C)[C@H]1O: barrier 46.4 ± 0.3 kcal/mol; ΔE = 10.9 ± 0.3 kcal/mol
→ C[C@@H]1[C@@H](C)C(=O)[C@H]1O: barrier 48.1 ± 0.3 kcal/mol; ΔE = -11.4 ± 0.3 kcal/mol
→ C[C@H]1[C@H](C)C(=O)[C@H]1O: barrier 49.6 ± 0.3 kcal/mol; ΔE = -8.2 ± 0.3 kcal/mol
→ C#C.CC/C(O)=C\O: barrier 78.0 ± 0.3 kcal/mol; ΔE = 41.5 ± 0.3 kcal/mol
# C=C(N)/C(=C/C(=N)N)CF
→ C=C(N)/C(C=C(N)N)=C\F: barrier 36.4 ± 0.7 kcal/mol; ΔE = 6.0 ± 0.7 kcal/mol
→ CC(=N)/C(=C/C(=N)N)CF: barrier 66.1 ± 0.7 kcal/mol; ΔE = -1.6 ± 0.7 kcal/mol
→ N=C(N)CC1(CF)CC1=N: barrier 72.8 ± 2.1 kcal/mol; ΔE = 17.0 ± 0.7 kcal/mol
→ C=C(N)/C(=C\F)[C@H]1N[C@@H]1N: barrier 84.5 ± 0.7 kcal/mol; ΔE = 26.7 ± 0.7 kcal/mol
# CC1=C(Br)PC1.CSC(=S)C#N
→ CSC(=S)C(=N)C1(C)CP=C1Br: barrier 21.8 ± 0.8 kcal/mol; ΔE = -15.8 ± 0.8 kcal/mol
→ CSC1=C=N[C@]2(C)CP[C@]2(Br)S1: barrier 26.1 ± 0.8 kcal/mol; ΔE = 8.1 ± 0.9 kcal/mol
→ C=C1CPC1(Br)C(=N)C(=S)SC: barrier 35.1 ± 0.8 kcal/mol; ΔE = -10.1 ± 0.8 kcal/mol
→ C=C1CPC1(Br)/N=C/C(=S)SC: barrier 43.5 ± 0.8 kcal/mol; ΔE = -5.9 ± 0.8 kcal/mol
# NC1=NOS1.[SiH3]CC=S
→ NC(=S)N(O)[SiH2]CC=S: barrier 25.4 ± 0.7 kcal/mol; ΔE = -71.0 ± 0.6 kcal/mol